Calculated reactions (gas phase, no zero-point energy; machine-learned potential)

{"reactant": "CNC12CN1CC2=N", "reactions_kcal_mol": [{"product": "C=NCC(=C=N)NC", "barrier": 28, "error": 1}, {"product": "C=[N+]1CC(=N)[C-]1NC", "barrier": 50, "error": 2, "type": "ring opening"}, {"product": "C/N=C1/CNCC1=N", "barrier": 61, "error": 1}, {"product": "CNC1=CNCC1=N", "barrier": 63, "error": 1}, {"product": "C/N=C1\\CNCC1=N", "barrier": 64, "error": 1}, {"product": "C[NH+]1C(=N)CN2C[C-]21", "barrier": 87, "error": 2, "type": "[1,2] shift of a group"}]}